[1,3] hydrogen shift, calculated (gas phase, no zero-point energy; closed-shell steps only; machine-learned potential)

(barrier, reaction energy; kJ/mol)
C/C(N)=C1/CNC(S)=C=N1>>C/C(N)=C1/CNC(=S)C=N1  39 ± 3  -257 ± 3
[BH3-]/[O+]=C1\C=CC(=O)C(CN)=C1>>BOC1C=CC(=O)C(CN)=C1  68 ± 3  -136 ± 3
CC(S)N(C)OCN>>CC([S-])[NH+](C)OCN  124 ± 2  +92 ± 2
C=C=C(/N=C(\S)NC)C(N)O>>C=C=C(/N=C(\[S-])[NH2+]C)C(N)O  140 ± 3  +62 ± 3
CC(C(N)=O)C(=O)O>>CC(C(=N)O)C(=O)O  196 ± 2  +55 ± 2
CC(=S)C(Cl)CCl>>C/C(S)=C(\Cl)CCl  234 ± 2  +8 ± 2
O=C(O)C(CF)C(=O)O>>O=C(O)C(CF)=C(O)O  270 ± 3  +20 ± 3
N/C(=C/F)C(=O)F>>N=C(CF)C(=O)F  278 ± 2  -12 ± 2
COC(=O)C(CS)C(=O)O>>COC(=O)C(CS)=C(O)O  280 ± 3  +29 ± 3
O=C(O)C(S)CBr>>OC(O)=C(S)CBr  291 ± 2  +72 ± 2
CC(=O)CC(CCF)C(=O)O>>C=C(O)CC(CCF)C(=O)O  294 ± 3  +41 ± 3
C#COC(=S)C(C)=O>>C#COC(=S)C(=C)O  297 ± 2  +13 ± 2
CC(=O)CC(C)C(=O)O>>C/C(O)=C/C(C)C(=O)O  303 ± 2  +37 ± 2
C=CC/C(O)=C/C(=O)OC(F)(F)F>>C=CCC(=O)CC(=O)OC(F)(F)F  305 ± 4  +17 ± 4
O=C(O)CCOC(F)(F)F>>OC(O)=CCOC(F)(F)F  308 ± 3  +104 ± 3
CC1=NCC[C@@]12O[C@H]2Cl>>C=C1NCC[C@@]12O[C@H]2Cl  309 ± 3  +36 ± 3
O=C(C#CF)C(O)C[SiH3]>>O/C(C#CF)=C(/O)C[SiH3]  309 ± 3  +25 ± 3
N#CC(CCC(=O)O)C(=O)O>>N#CC(CC=C(O)O)C(=O)O  311 ± 3  +108 ± 3
COC(=O)CC(Br)C(=O)O>>COC(=O)CC(Br)=C(O)O  313 ± 3  +89 ± 3
O=C(O)CCCCO>>OCCCC=C(O)O  313 ± 1  +109 ± 1
NC(CF)C(=O)O>>NC(CF)=C(O)O  315 ± 2  +76 ± 2
CCC(CCl)C(=O)O>>CCC(CCl)=C(O)O  323 ± 2  +95 ± 2
C=CCC(CC(F)F)C(=O)O>>C=CCC(CC(F)F)=C(O)O  326 ± 3  +88 ± 3
CCCC(COC)C(=O)O>>CCCC(COC)=C(O)O  326 ± 2  +91 ± 2
COC(C)C(=O)O>>COC(C)=C(O)O  327 ± 1  +101 ± 1